Easiest reactions found, calculated (electronic energies, gas phase; reactants and products apart; closed-shell steps only; machine-learned potential)

product, barrier, reaction energy (kcal/mol)

Reactions of C/N=C1\OC1=O
CN=C=O.[C-]#[O+]	6 ± 1	-39 ± 1  (retro-[2+1] cycloaddition)

* * *

Reactions of C[SiH](N=C=O)NP
C[SiH](NP)OC#N	58 ± 1	20 ± 1  ([1,3] shift of a group)
C[SiH](N=[PH3])N=C=O	72 ± 1	15 ± 1
C[SiH]1N=C(O)PN1	73 ± 1	10 ± 1
C[SiH]1NPC(=O)N1	81 ± 1	-1 ± 1
C[SiH](N=P)N=C=O.[H][H]	87 ± 1	39 ± 1  (loss of hydrogen)

* * *

Reactions of C=C1CCC1=O.FC1CCNN1
C=C1CC[C@]1(O)N1NCC[C@H]1F	34 ± 1	-10 ± 1  (addition)
C[C@]1(N2CC[C@H](F)N2)CCC1=O	42 ± 2	-24 ± 1  (addition)
C=C(CC)C(=O)N1CCC(F)N1	43 ± 1	-38 ± 1
C=CCCC(=O)N1NCCC1F	51 ± 1	-34 ± 1
O=C1CC[C@H]1CN1NCC[C@@H]1F	77 ± 1	-21 ± 1  (addition)

* * *

Reactions of F[C@H]1C[C@H]1N=C=S
FC1C=NC(=S)C1	51 ± 2	-14 ± 1  ([1,3] shift of a group)
C=CC(F)N=C=S	56 ± 2	-12 ± 1
N#CSC/C=C\F	58 ± 1	-8 ± 1
C=CC(F)SC#N	60 ± 1	-6 ± 1
FC1C=C1.N#CS	62 ± 1	43 ± 1
F/C=C\C=N/C=S	65 ± 2	4 ± 1
F.S=C=NC1C=C1	78 ± 1	29 ± 1  (loss of hydrogen fluoride)

* * *

Reactions of N[C@]1(F)N[C@@H]2O[C@@H]21
N=CC(O)C(=N)F	20 ± 1	-30 ± 1
N/C(F)=[NH+]\C=C\[O-]	26 ± 1	-3 ± 1
NC1(F)NCC1=O	31 ± 1	-26 ± 1
F.N=C1N[C@@H]2O[C@H]12	37 ± 1	13 ± 1  (loss of hydrogen fluoride)
F.NC1=N[C@@H]2O[C@H]12	42 ± 1	21 ± 1  (loss of hydrogen fluoride)
N=CO/C=C(/N)F	53 ± 1	-19 ± 1
N[C@]1(F)N=C[C@@H]1O	57 ± 1	-19 ± 1

* * *

Reactions of C[C@H](N=O)[C@@]1(F)C=C1Cl
C/C=C(F)\C=C(\Cl)N=O	32 ± 1	-29 ± 1
C[C@H](N=O)C1=C[C@@]1(F)Cl	46 ± 1	-2 ± 1  ([1,3] shift of a group)
C/C(N=O)=C1C=C\1Cl.F	50 ± 1	11 ± 1  (loss of hydrogen fluoride)
C/C(=N/O)C1(F)C=C1Cl	65 ± 1	-16 ± 1  ([1,3] hydrogen shift)

* * *

Reactions of CC=C=C(N)C#COC
C=CC1=C(N)C/1=C\OC	48 ± 1	-6 ± 1
C=CC#CC#COC.N	61 ± 1	12 ± 1  (loss of ammonia)
C=C/C=C(/N)C#COC	68 ± 1	-19 ± 1  ([1,3] hydrogen shift)
C#CC(N)=C=C(C)OC	82 ± 1	-12 ± 1  ([1,5] shift of a group)

* * *

Reactions of O=C(F)N1[C@H]2CN[C@@H]1C2
[O-]/C(F)=N/C1CC=[NH+]C1	22 ± 1	17 ± 1  (ring opening)
O=C(F)N1[C@H]2[CH-][C@@H]1C[NH2+]2	75 ± 1	67 ± 1  (hydrogen shift)
O=C=N[C@H]1C[C@@H](F)CN1	79 ± 1	-17 ± 1

* * *

Reactions of N=N[C@H]1CCCO[C@H]1Cl
N/N=C1/CCCOC1Cl	66 ± 1	-6 ± 1  ([1,3] hydrogen shift)
N=NC(C=O)CCCCl	72 ± 1	8 ± 1
N=N/C(=C/Cl)CCCO	76 ± 1	17 ± 1
C=CC[C@H](N=N)[C@@H](O)Cl	84 ± 1	13 ± 1
CCCC(N=N)C(=O)Cl	94 ± 2	-4 ± 1

* * *

Reactions of C#Cc1ccnn1Cl.CN(C=N)CO
C=C(OCN(C)C=N)c1ccnn1Cl	55 ± 1	-29 ± 1  (addition)
CN(CO)[C@H]1C=C=C2[C@H](C=NN2Cl)N1	57 ± 1	30 ± 1  ([4+2] cycloaddition)
CN(CO)C(=N)C=C=C1CC=NN1Cl	68 ± 1	-4 ± 1  (addition)

* * *

Reactions of CC/C(C=O)=N/OC1NO1
CC/C(C=O)=N/OC(N)=O	42 ± 2	-77 ± 1
CCC(C=O)(N=O)NC=O	43 ± 2	-49 ± 1
CC/C(C=O)=N/ONC=O	47 ± 2	-23 ± 1

* * *

Reactions of CC(O)C(F)=C=C=O
C[C@H]1O[C@]1(F)C=C=O	44 ± 1	-3 ± 1
CC1OC(O)=C=C1F	65 ± 1	12 ± 1
CC=O.O=CC#CF	67 ± 1	41 ± 1  (loss of acetaldehyde)
C=CC(F)=C=C=O.O	73 ± 1	12 ± 1  (loss of water)
CC1OC(=O)C=C1F	77 ± 1	-42 ± 1